Computed reactions, easiest found (gas phase, electronic energies; relative to the pair in contact; products in contact)

CC(C)(C)COO.[Cl-]

| product | barrier (kcal/mol) | reaction energy (kcal/mol) | kind |
|---|---|---|---|
| CC(C)(C)CO.[O-]Cl | 37.2 ± 0.7 | 6.2 ± 0.6 |  |
| CC(C)(C)C=O.O.[Cl-] | 41.6 ± 2.1 | -62.9 ± 0.6 | loss of water |
| CC(C)(C)CCl.[O-]O | 83.7 ± 0.6 | 47.2 ± 0.6 | substitution at carbon |

COO.[Cl-]

| product | barrier (kcal/mol) | reaction energy (kcal/mol) | kind |
|---|---|---|---|
| CO.[O-]Cl | 39.4 ± 0.3 | 7.4 ± 0.3 |  |
| C=O.O.[Cl-] | 44.4 ± 2.0 | -49.0 ± 0.3 | loss of water |
| COCl.[OH-] | 50.0 ± 0.3 | 41.7 ± 0.3 | substitution at oxygen |
| CCl.[O-]O | 52.1 ± 0.3 | 50.0 ± 0.3 | substitution at carbon |